Calculated reaction energies (gas phase, no zero-point energy; products apart; closed-shell steps only; machine-learned potential)

{
  "reactant": "CCOB(CC)OC",
  "reactions_kcal_mol": [
    {
      "product": "C=C.CCB(O)OC",
      "reaction_energy": 17,
      "error": 1,
      "type": "loss of ethylene"
    },
    {
      "product": "C=O.CCBOCC",
      "reaction_energy": 57,
      "error": 1,
      "type": "loss of formaldehyde"
    },
    {
      "product": "C=C.CCOBOC",
      "reaction_energy": 35,
      "error": 1,
      "type": "loss of ethylene"
    },
    {
      "product": "C.CC=O.CCB=O",
      "reaction_energy": 36,
      "error": 1
    }
  ]
}


{
  "reactant": "C=NC1(C#N)CCC1=O",
  "reactions_kcal_mol": [
    {
      "product": "O=C1CCC2=NCN=C12",
      "reaction_energy": -21,
      "error": 1
    },
    {
      "product": "C=NC1=C=NC(=O)CC1",
      "reaction_energy": 25,
      "error": 1,
      "type": "[1,3] shift of a group"
    },
    {
      "product": "C=C=O.C=NC(=C)C#N",
      "reaction_energy": 19,
      "error": 1,
      "type": "retro-[2+2] cycloaddition"
    },
    {
      "product": "C#N.N#CC1=C(O)CC1",
      "reaction_energy": 8,
      "error": 1,
      "type": "loss of hydrogen cyanide"
    },
    {
      "product": "C=CC(=O)/C(C#N)=N\\C",
      "reaction_energy": 1,
      "error": 1
    },
    {
      "product": "C=NC1(C#N)CC=C1O",
      "reaction_energy": 13,
      "error": 1
    }
  ]
}


{
  "reactant": "BN=C(C)/C(C)=C\\CC",
  "reactions_kcal_mol": [
    {
      "product": "BN/C(C)=C(/C)C1CC1",
      "reaction_energy": 3,
      "error": 1
    },
    {
      "product": "BNC(=C)/C(C)=C\\CC",
      "reaction_energy": -3,
      "error": 1,
      "type": "[1,3] hydrogen shift"
    },
    {
      "product": "BN(C)/C(C)=C(/C)C=C",
      "reaction_energy": 4,
      "error": 1,
      "type": "[1,5] shift of a group"
    }
  ]
}


{
  "reactant": "C=C1NC(=S)C1=S",
  "reactions_kcal_mol": [
    {
      "product": "C=C([NH-])C(=S)C#[S+]",
      "reaction_energy": 34,
      "error": 2,
      "type": "ring opening"
    },
    {
      "product": "C=C1N=C(S)C1=S",
      "reaction_energy": 10,
      "error": 1,
      "type": "[1,3] hydrogen shift"
    },
    {
      "product": "C=C=C1SSC1=N",
      "reaction_energy": 9,
      "error": 1,
      "type": "[3,3] sigmatropic shift"
    },
    {
      "product": "CC(=C=S)N=C=S",
      "reaction_energy": -8,
      "error": 1
    },
    {
      "product": "CC1=NC(=S)C1=S",
      "reaction_energy": 5,
      "error": 1,
      "type": "[1,3] hydrogen shift"
    }
  ]
}